Easiest reactions found, calculated (gas phase, no zero-point energy; relative to the pair in contact; products in contact)

**C=[N+]([O-])[O-].N#CCC1CC1**
* C[N+](=O)[O-].N#C[CH-]C1CC1, activation energy 23.1 ± 0.7 kcal/mol; reaction energy 17.9 ± 0.7 kcal/mol
* N#CC[N+](=O)[O-].[CH2-]C1CC1, activation energy 65.0 ± 2.1 kcal/mol; reaction energy 56.9 ± 2.1 kcal/mol
* C=CC[CH2-].N#CC[N+](=O)[O-], activation energy 77.8 ± 2.1 kcal/mol; reaction energy 53.9 ± 2.1 kcal/mol